Computed barriers and reaction energies (electronic energies, gas phase; products apart; ±0.6 kcal/mol)

reactant: C(=N/[CH3:1])/[CH2:2][Cl:3]
product: C(N=[CH2:1])=[CH2:2].[ClH:3]
bonds: broken C1–H4, C2–Cl3; formed Cl3–H4
barrier: 53.7 kcal/mol
reaction energy: 13.3 kcal/mol

reactant: C/N=[CH:1]\[CH2:2][Cl:3]
product: CN=[C:1]=[CH2:2].[ClH:3]
bonds: broken C1–H4, C2–Cl3; formed Cl3–H4
barrier: 77.3 kcal/mol
reaction energy: 18.2 kcal/mol

reactant: CC([O:3][CH2:2]/N=[CH:1]/C)=[O:4]
product: CC(=[O:3])[O:4][CH:1](C)N=[CH2:2]
bonds: broken C2–O3; formed C1–O4
barrier: 34.4 kcal/mol
reaction energy: 1.2 kcal/mol

reactant: C/[CH:1]=[N:2]/COC([CH3:3])=[O:4]
product: C[CH:1]1[NH:2]COC(=[CH2:3])[O:4]1
bonds: broken C3–H5; formed C1–O4, N2–H5
barrier: 57.9 kcal/mol
reaction energy: 17.1 kcal/mol

reactant: CC(=O)OC/[N:1]=C/[CH3:2]
product: CC(=O)OC[NH:1]C=[CH2:2]
bonds: broken C2–H3; formed N1–H3
barrier: 68.2 kcal/mol
reaction energy: 1.3 kcal/mol

reactant: C/C=N/COC([CH3:1])=[O:2]
product: C/C=N/COC(=[CH2:1])[OH:2]
bonds: broken C1–H3; formed O2–H3
barrier: 74.3 kcal/mol
reaction energy: 27.8 kcal/mol

reactant: C/[CH:1]=N/[CH2:2][O:3][C:4](=O)[CH3:5]
product: C[CH:1](N=[CH2:2])[CH3:5].O=[C:4]=[O:3]
bonds: broken C2–O3, C4–C5; formed C1–C5
barrier: 84.9 kcal/mol
reaction energy: -9.1 kcal/mol